Computed reactions, easiest found (gas phase, electronic energies; reactants and products apart; closed-shell steps only; from a machine-learned potential)

From C=CC(=O)SSNS
* C=CC(=S)OSNS, Ea = 40 ± 1 kcal/mol; ΔE +22 ± 1 kcal/mol
* C=CC(=O)S.S=[NH+][S-], Ea = 41 ± 1 kcal/mol; ΔE +30 ± 1 kcal/mol
* C=CC(=O)S[SH+]N[S-], Ea = 49 ± 1 kcal/mol; ΔE +41 ± 1 kcal/mol
* O=C1CCSNSS1, Ea = 51 ± 1 kcal/mol; ΔE -17 ± 1 kcal/mol
* C=CC1(O)SSN1S, Ea = 62 ± 1 kcal/mol; ΔE +23 ± 1 kcal/mol
* CC1C(=O)SSN1S, Ea = 72 ± 1 kcal/mol; ΔE -9 ± 1 kcal/mol
* O=C1CCN(S)SS1, Ea = 74 ± 1 kcal/mol; ΔE -8 ± 1 kcal/mol
* C=C=C(O)SSNS, Ea = 74 ± 1 kcal/mol; ΔE +32 ± 1 kcal/mol

From CSSCc1cccs1
* CS.S=Cc1cccs1, Ea = 67 ± 1 kcal/mol; ΔE +23 ± 1 kcal/mol
* C=S.SCc1cccs1, Ea = 73 ± 1 kcal/mol; ΔE +34 ± 1 kcal/mol
* C1=C[C@@H]2CSSC[C@@H]1S2, Ea = 86 ± 1 kcal/mol; ΔE +59 ± 1 kcal/mol
* CSCSc1cccs1, Ea = 86 ± 1 kcal/mol; ΔE +8 ± 1 kcal/mol
* CSS/C=C1/C=CCS1, Ea = 96 ± 1 kcal/mol; ΔE +14 ± 1 kcal/mol
* CSSC=C=C/C=C\S, Ea = 96 ± 1 kcal/mol; ΔE +49 ± 1 kcal/mol

From C/C(S)=C/CO.C=C/C=C/NO
* C=CC[C@@H](NO)[C@@H](CO)C(C)=S, Ea = 16 ± 1 kcal/mol; ΔE -21 ± 1 kcal/mol
* C/C=C\C(NO)S/C(C)=C\CO, Ea = 27 ± 1 kcal/mol; ΔE -19 ± 1 kcal/mol
* CC(=S)C(CO)CC/C=C/NO, Ea = 28 ± 1 kcal/mol; ΔE -23 ± 1 kcal/mol
* C=C[C@@H](CNO)[C@H](CO)C(C)=S, Ea = 28 ± 1 kcal/mol; ΔE -20 ± 1 kcal/mol
* C=C[C@@H](/C=N\O)[C@@](C)(S)CCO, Ea = 30 ± 1 kcal/mol; ΔE -28 ± 1 kcal/mol
* C=CC(CNO)S/C(C)=C\CO, Ea = 49 ± 2 kcal/mol; ΔE -17 ± 1 kcal/mol

From C=C(C)N1CP1.C[Si]1(O)CC1=S
* C=C(CS[C@@H]1C[Si@@]1(C)O)N1CP1, Ea = 14 ± 1 kcal/mol; ΔE -27 ± 1 kcal/mol

From NC(=O)CSSCC(F)F
* N=C(O)CSSCC(F)F, Ea = 50 ± 1 kcal/mol; ΔE +14 ± 1 kcal/mol
* FC(F)CS.NC(=O)C=S, Ea = 63 ± 1 kcal/mol; ΔE +28 ± 1 kcal/mol
* F.NC(=O)CSS/C=C/F, Ea = 67 ± 1 kcal/mol; ΔE +20 ± 1 kcal/mol
* F.NC(=O)CSS/C=C\F, Ea = 69 ± 1 kcal/mol; ΔE +22 ± 1 kcal/mol
* FC(F)C=S.NC(=O)CS, Ea = 69 ± 1 kcal/mol; ΔE +32 ± 1 kcal/mol
* [NH3+]/C([O-])=C\SSCC(F)F, Ea = 74 ± 1 kcal/mol; ΔE +34 ± 1 kcal/mol
* C=S.NC(=O)SCC(F)F, Ea = 75 ± 1 kcal/mol; ΔE +29 ± 1 kcal/mol

From CCCC(=C=O)C(N)ON
* CCCC#CO.N=CON, Ea = 46 ± 1 kcal/mol; ΔE +45 ± 1 kcal/mol
* CCCC(=C=O)C=N.NO, Ea = 50 ± 1 kcal/mol; ΔE +14 ± 1 kcal/mol
* CCCC=C=O.N=CON, Ea = 60 ± 1 kcal/mol; ΔE +15 ± 1 kcal/mol
* CCC[C@@H]1C(=O)N[C@@H]1ON, Ea = 67 ± 1 kcal/mol; ΔE -15 ± 1 kcal/mol
* CCCC1=C(O)NC1ON, Ea = 68 ± 1 kcal/mol; ΔE +16 ± 1 kcal/mol

From CC(=O)SC(C)F
* CC(=O)F.CC=S, Ea = 52 ± 1 kcal/mol; ΔE +14 ± 1 kcal/mol
* C=CF.CC(O)=S, Ea = 54 ± 1 kcal/mol; ΔE +28 ± 1 kcal/mol
* C=CSC(C)=O.F, Ea = 60 ± 1 kcal/mol; ΔE +14 ± 1 kcal/mol
* C=C=O.CC(F)S, Ea = 62 ± 1 kcal/mol; ΔE +33 ± 1 kcal/mol
* CC(=S)OC(C)F, Ea = 62 ± 1 kcal/mol; ΔE +11 ± 1 kcal/mol
* CC(F)=S.CC=O, Ea = 66 ± 1 kcal/mol; ΔE +26 ± 1 kcal/mol
* C=C(O)SC(C)F, Ea = 71 ± 1 kcal/mol; ΔE +20 ± 1 kcal/mol

From C=C1OCOCC1=O
* C1OCC2=C(CO2)O1, Ea = 65 ± 1 kcal/mol; ΔE +41 ± 1 kcal/mol
* C=C1OCOC=C1O, Ea = 72 ± 1 kcal/mol; ΔE +6 ± 1 kcal/mol
* C=C(O)C(=C)OC=O, Ea = 75 ± 1 kcal/mol; ΔE -4 ± 1 kcal/mol
* C#CC(=O)COCO, Ea = 83 ± 1 kcal/mol; ΔE +30 ± 1 kcal/mol

From NC1(C(=O)O)CS1
* N=C(CS)C(=O)O, Ea = 32 ± 2 kcal/mol; ΔE 0 ± 1 kcal/mol
* N/C(=C/S)C(=O)O, Ea = 47 ± 1 kcal/mol; ΔE 0 ± 1 kcal/mol
* NC(C=S)C(=O)O, Ea = 51 ± 1 kcal/mol; ΔE +6 ± 1 kcal/mol
* OC1(O)NC12CS2, Ea = 71 ± 1 kcal/mol; ΔE +45 ± 1 kcal/mol

From C=NC(F)(CS)OC
* COC1(F)CSCN1, Ea = 40 ± 1 kcal/mol; ΔE -16 ± 1 kcal/mol
* C/N=C(\F)OC.C=S, Ea = 46 ± 1 kcal/mol; ΔE +20 ± 1 kcal/mol
* C/N=C(\F)CS.C=O, Ea = 47 ± 1 kcal/mol; ΔE +12 ± 1 kcal/mol
* CO/C(CS)=N/CF, Ea = 48 ± 1 kcal/mol; ΔE -4 ± 1 kcal/mol
* C=NC(S)(CF)OC, Ea = 62 ± 1 kcal/mol; ΔE +12 ± 1 kcal/mol
* COC/N=C(/F)CS, Ea = 64 ± 1 kcal/mol; ΔE +4 ± 1 kcal/mol
* C=NC(F)OC.C=S, Ea = 88 ± 1 kcal/mol; ΔE +31 ± 1 kcal/mol

From CP1C(=O)/C1=C/Br
* C/P=C1/C(=O)C1Br, Ea = 20 ± 1 kcal/mol; ΔE +11 ± 1 kcal/mol
* C=PC(=C=O)CBr, Ea = 34 ± 1 kcal/mol; ΔE -18 ± 1 kcal/mol
* C#CP(C)Br.[C-]#[O+], Ea = 52 ± 2 kcal/mol; ΔE -22 ± 1 kcal/mol

From CO[C@@H]1CCC[C@H]1CCl
* CO[C@@H]1CCCC[C@H]1Cl, Ea = 68 ± 1 kcal/mol; ΔE -6 ± 1 kcal/mol
* C[C@@H]1CCC[C@H]1OCCl, Ea = 75 ± 1 kcal/mol; ΔE -3 ± 1 kcal/mol
* C.O=C1CCCC1CCl, Ea = 90 ± 2 kcal/mol; ΔE -7 ± 1 kcal/mol